Computed reactions and their energies (gas phase, no zero-point energy; products apart; closed-shell steps only; ±2 kJ/mol)

{"reactant": "CCOC1NOCO1", "reactions_kj_mol": [{"product": "C1=NOCO1.CCO", "reaction_energy": 41, "type": "loss of ethanol"}, {"product": "C=C.OC1NOCO1", "reaction_energy": 77, "type": "loss of ethylene"}]}


{"reactant": "COCC1(C)SP(O)C1(C)C", "reactions_kj_mol": [{"product": "COCC(C)=C(C)C.OP=S", "reaction_energy": 58, "type": "retro-[2+2] cycloaddition"}, {"product": "COCC(C)(S)C(C)(C)P=O", "reaction_energy": 59}, {"product": "CC(C)=PO.COCC(C)=S", "reaction_energy": 173, "type": "retro-[2+2] cycloaddition"}, {"product": "C=C(C)C(C)(C)P(O)SOC", "reaction_energy": 79}]}


{"reactant": "CC[C@@H](C)[C@H](O)CBr", "reactions_kj_mol": [{"product": "Br.C=C(O)C(C)CC", "reaction_energy": 65, "type": "loss of hydrogen bromide"}, {"product": "CCC(C)/C=C\\Br.O", "reaction_energy": 61, "type": "loss of water"}, {"product": "CC/C(C)=C\\CBr.O", "reaction_energy": 50, "type": "loss of water"}, {"product": "CBr.CCC(C)C=O", "reaction_energy": 63, "type": "loss of bromomethane"}, {"product": "CCCC.O=CCBr", "reaction_energy": 75}]}